Calculated reactions and barriers (electronic energies, gas phase; ±0.03 eV)

CC1=N[C@@H:1]2[CH2:2]C[Si@@]1(C)[S:3]2>>CC1=N[CH:1]=[CH:2]C[Si]1(C)[SH:3]
broken C1-S3, C2-H4; formed S3-H4
energy change 0.23 eV   Ea = 1.84 eV

C[Si@]12S[C@H:2](N=[C:1]1C)[CH2:3][CH2:4]2>>C[Si@]1([CH:4]=[CH2:3])S[CH:2]=N[C@@H:1]1C
broken C2-C3, C4-H5; formed C1-H5
energy change 0.38 eV   Ea = 3.32 eV